Calculated start, saddle point and product (electronic energies, gas phase; ±0.03 eV)

CCC(C)(Br)C(=O)B1CO1 → COB1CCC(C)(Br)C1=O

Start (Å)
C -0.879 -1.414 1.337
C -1.252 0.050 1.161
C -0.293 0.894 0.325
C -0.799 2.311 0.153
Br 1.473 0.955 1.208
C -0.034 0.220 -1.022
O -0.802 0.406 -1.947
B 1.206 -0.738 -1.217
C 2.520 -1.222 -1.790
O 1.489 -2.021 -1.013
H -0.850 -1.944 0.385
H 0.097 -1.520 1.809
H -1.615 -1.908 1.968
H -2.220 0.126 0.657
H -1.358 0.536 2.132
H -1.722 2.280 -0.426
H -0.077 2.928 -0.377
H -0.998 2.756 1.126
H 2.608 -1.561 -2.812
H 3.445 -1.116 -1.242

Saddle point (Å), 1.56 eV above the start
C -0.168 -1.159 1.031
C -1.019 0.124 1.021
C -0.292 1.210 0.245
C -1.091 2.444 -0.073
Br 1.325 1.712 1.269
C 0.276 0.477 -0.984
O 0.455 1.027 -2.048
B 0.451 -1.066 -0.620
C 1.637 -2.053 -1.068
O 0.291 -2.201 -1.453
H 1.124 -1.365 0.409
H 0.477 -1.145 1.915
H -0.750 -2.075 1.054
H -1.947 -0.080 0.478
H -1.280 0.448 2.027
H -1.967 2.152 -0.657
H -0.500 3.131 -0.672
H -1.422 2.944 0.836
H 2.303 -1.628 -1.810
H 2.036 -2.880 -0.487

Product (Å), -1.40 eV from the start
C -0.699 -1.117 1.205
C -1.487 0.189 0.965
C -0.537 1.201 0.332
C -1.158 2.419 -0.291
Br 0.776 1.749 1.714
C 0.361 0.366 -0.590
O 0.780 0.770 -1.657
B 0.436 -1.097 0.114
C 2.296 -2.005 -1.143
O 1.258 -2.107 -0.163
H 3.251 -2.091 -0.631
H -0.237 -1.108 2.195
H -1.336 -1.999 1.164
H -2.276 0.012 0.228
H -1.960 0.591 1.859
H -1.827 2.096 -1.090
H -0.396 3.062 -0.726
H -1.732 2.981 0.443
H 2.239 -1.063 -1.681
H 2.185 -2.836 -1.833

Bond lengths, start to saddle to product (Å; atoms in order): C1–H11 1.09, 1.45, 4.46; B8–C9 1.51, 1.61, 2.42; C1–B8 3.37, 1.77, 1.57; C9–H11 4.08, 1.71, 1.09